Calculated reactions (gas phase, no zero-point energy; relative to separate molecules; from a machine-learned potential, ±0.9 kcal/mol)

CC1=CCC1S.N=c1occn1O
* CC1=CC[C@H]1S[C@@H]1COC(=N)N1O, Ea = 35.2 kcal/mol  (addition)
* C=C1[C@@H](S)C[C@H]1[C@]1(N)OC=CN1O, Ea = 41.4 kcal/mol  (addition)


C/N=C1/NC1F.CC/C=C\N
* CC[C@H](C=N)[C@]1(NC)N[C@@H]1F, Ea = 35.2 kcal/mol  (addition)